Computed barriers for different R in [R]C(C)Br with hydroxide (substitution at carbon) (gas phase, no zero-point energy; relative to the pair in contact; products in contact; lowest routes found; ±0.6 kcal/mol)

R = methylthio: CSC(C)Br.[OH-] → CSC(C)O.[Br-]

| R | barrier relative to R = H (kcal/mol) | reaction energy (kcal/mol) |
|---|---|---|
| 2-oxopropyl | +6 | -44 |
| methylthio | +8 | -57 |
| H | 0 | -46 |
| cyclobutyl | +7 | -46 |
| 4-cyanophenyl | +6 | -47 |
| methylsulfonyl | +11 | -53 |
(R = H: 2 kcal/mol)